Calculated reactions (gas phase, no zero-point energy; closed-shell steps only; from a machine-learned potential)

reactant: CC#C[C@H]1CC[C@H:3](c2scc[cH:4]2)[C:2]1=[O:1]
product: CC#C[C@H]1CC[C:3]2=C3SC=C[C@@H:4]3[O:1][C@H:2]12
bonds: broken C3–H5; formed O1–C4, C2–H5
barrier: 68.7 ± 1.0 kcal/mol

reactant: C[C:4]#C[C@H:3]1CC[C@H](c2cccs2)[C:2]1=[O:1]
product: C[C:4]1=C=[C:3]2CC[C@H](c3cccs3)[C@H:2]2[O:1]1
bonds: broken C3–H5; formed O1–C4, C2–H5
barrier: 69.1 ± 1.0 kcal/mol


reactant: C=C[C@H]1C[CH2:2][C@H:1]([c:3]2ccc(F)cc2)C1=O
product: C=CC1C[CH:2]=[CH:1]C1=O.Fc1cc[cH:3]cc1
bonds: broken C1–C3, C2–H4; formed C3–H4
barrier: 92.7 ± 2.3 kcal/mol


reactant: CC(C)(C)[C@@H]1CC[C@@H:2](S)C1=[O:1]
product: CC(C)(C)C1CC[C:2](S)=C1[OH:1]
bonds: broken C2–H3; formed O1–H3
barrier: 75.4 ± 0.8 kcal/mol

reactant: CC(C)(C)[C@@H:2]1CC[C@@H:3](S)[C:1]1=O
product: CC(C)(C)[C:2](CC[CH2:3]S)=[C:1]=O
bonds: broken C1–C3, C2–H4; formed C3–H4
barrier: 85.3 ± 0.8 kcal/mol

reactant: CC(C)(C)[C@@H]1CC[C@@H:2]([SH:3])[C:1]1=O
product: CC(C)(C)C(CC[CH2:2][S-:3])[C:1]#[O+]
bonds: broken C1–C2, S3–H4; formed C2–H4
barrier: 89.4 ± 2.2 kcal/mol

reactant: CC(C)(C)[C@H:2]1[C:1](=O)[C@H](S)C[CH2:3]1
product: CC(C)(C)/[CH:2]=[CH:3]/CC(S)[CH:1]=O
bonds: broken C1–C2, C3–H4; formed C1–H4
barrier: 90.1 ± 0.8 kcal/mol

reactant: CC(C)(C)[C@H]1C(=O)[C@H:3](S)[CH2:2][CH2:1]1
product: CC(C)(C)C(C(=O)[C:3](S)=[CH2:2])[CH3:1]
bonds: broken C1–C2, C3–H4; formed C1–H4
barrier: 93.2 ± 2.1 kcal/mol